Computed reactant, transition state and product (electronic energies, gas phase; ±0.6 kcal/mol)

CC[C@H](F)[C@@H](S)NC → CC[C@H](F)[C@@H]([S-])[NH2+]C ([1,3] hydrogen shift)

Reactant (Å):
C -2.09 1.33 1.17
C -1.42 0.36 0.21
C -0.05 0.83 -0.22
F -0.20 2.04 -0.90
C 0.65 -0.15 -1.16
S 2.21 0.64 -1.71
N 0.91 -1.46 -0.60
C 1.55 -1.49 0.72
H -1.51 1.42 2.09
H -2.17 2.32 0.73
H -3.09 0.99 1.43
H -1.32 -0.62 0.68
H -2.03 0.22 -0.69
H 0.58 1.04 0.65
H 0.02 -0.29 -2.03
H 2.69 -0.49 -2.25
H 0.07 -2.01 -0.60
H 2.47 -0.92 0.68
H 1.80 -2.52 0.96
H 0.93 -1.09 1.53

Transition state (Å), 30.2 kcal/mol above it:
C -1.99 1.27 1.30
C -1.38 0.37 0.24
C -0.05 0.90 -0.26
F -0.28 2.12 -0.88
C 0.62 0.00 -1.29
S 2.21 0.54 -1.96
N 1.07 -1.34 -0.76
C 1.54 -1.39 0.63
H -1.35 1.33 2.18
H -2.13 2.28 0.92
H -2.96 0.89 1.62
H -1.25 -0.64 0.63
H -2.05 0.29 -0.63
H 0.64 1.10 0.57
H -0.10 -0.20 -2.08
H 2.07 -1.08 -1.49
H 0.41 -2.09 -0.96
H 2.30 -0.63 0.74
H 1.97 -2.37 0.81
H 0.73 -1.22 1.35

Product (Å), at 20.6 kcal/mol:
C -2.12 1.15 1.23
C -1.31 0.27 0.28
C -0.04 0.96 -0.20
F -0.43 2.15 -0.80
C 0.75 0.20 -1.26
S 2.33 0.84 -1.70
N 0.97 -1.26 -0.75
C 1.73 -1.37 0.52
H -1.53 1.41 2.11
H -2.40 2.08 0.74
H -3.02 0.65 1.56
H -1.06 -0.66 0.79
H -1.92 0.01 -0.59
H 0.61 1.22 0.64
H 0.08 0.05 -2.11
H 1.56 -1.63 -1.50
H 0.10 -1.79 -0.71
H 2.59 -0.72 0.41
H 2.03 -2.40 0.67
H 1.09 -1.05 1.34

Changing bonds at start, saddle and product (Å; atoms numbered as listed): S6–H16 1.34, 1.70, 2.59; N7–H16 2.61, 1.27, 1.02